[R]C1=CC1 with methanethiolate (addition): computed barriers against R (gas phase, no zero-point energy; relative to the pair in contact; lowest routes found; from a machine-learned potential, ±2 kJ/mol)

R = 2-oxopropyl: CC(=O)CC1=CC1.C[S-] → CSC1C[C-]1CC(C)=O

barrier, kJ/mol
C[S-].FC(F)C1=CC1 → CSC1C[C-]1C(F)F: 25
CC(=O)CC1=CC1.C[S-] → CSC1C[C-]1CC(C)=O: 44
C[S-].N#CCC1=CC1 → CSC1C[C-]1CC#N: 51
C[S-].NCC1=CC1 → CSC1C[C-]1CN: 58
C=CCC1=CC1.C[S-] → C=CC[C-]1CC1SC: 67